Calculated relative energies of isomers, eV (gas phase, electronic energies; best shapes found; ±0.015 eV)

isomer,energy
N=C(N)CS,0.00
NC(N)=CS,0.22
N/C=N/CS,0.39
NC(=[NH2+])C[S-],0.59
NC1(S)CN1,1.22
[NH-]/C([NH3+])=C\S,2.06
[NH-]/C([NH3+])=C/S,2.23